Isomers by computed energy, kcal/mol (gas phase, electronic energies; best shapes found; ±0.5 kcal/mol)

N#C/C=C/C(=O)Cl < N#CC=C=C(O)Cl < N=C=C=CC(=O)Cl < N#CC1C=C(Cl)O1
0.0, 36.1, 37.9, 38.4